Calculated reaction path (gas phase, no zero-point energy; machine-learned potential, ±0.03 eV)

C[C@@H]1CN2N[C@H]1C(O)=C2Br → C=CC.Oc1c[nH]nc1Br (retro-[4+2] cycloaddition)

19
reactant, positions in Å
C 1.959 0.679 0.862
C 0.856 -0.133 0.203
C 0.509 0.357 -1.228
N -0.950 0.735 -1.178
N -1.079 1.259 0.191
C -0.526 0.073 0.879
C -1.439 -0.957 0.260
O -1.795 -2.089 0.893
C -1.649 -0.518 -0.981
Br -2.508 -1.397 -2.374
H 1.695 1.738 0.910
H 2.150 0.332 1.877
H 2.890 0.603 0.300
H 1.126 -1.189 0.210
H 1.075 1.252 -1.488
H 0.658 -0.389 -2.006
H -0.430 2.041 0.247
H -0.532 0.135 1.964
H -2.270 -2.647 0.268

19
transition state, 1.13 eV above the reactant
C 1.965 0.649 0.870
C 1.001 -0.188 0.054
C 0.757 0.206 -1.284
N -1.276 0.897 -1.069
N -1.061 1.288 0.240
C -0.673 0.130 0.927
C -1.500 -0.877 0.322
O -1.673 -2.118 0.820
C -1.794 -0.366 -0.902
Br -2.489 -1.320 -2.339
H 1.757 1.714 0.749
H 1.910 0.413 1.933
H 2.993 0.487 0.547
H 1.098 -1.256 0.225
H 1.134 1.158 -1.633
H 0.555 -0.524 -2.053
H -0.441 2.082 0.286
H -0.484 0.187 1.991
H -2.038 -2.673 0.123

19
product, -0.58 eV relative to the reactant
C 2.421 0.447 0.571
C 1.758 -0.442 -0.431
C 1.206 -0.016 -1.566
N -1.785 1.103 -0.771
N -1.302 1.400 0.441
C -1.270 0.345 1.294
C -1.772 -0.720 0.584
O -1.925 -1.990 1.023
C -2.071 -0.187 -0.681
Br -2.759 -1.162 -2.110
H 2.386 1.489 0.253
H 1.938 0.366 1.547
H 3.467 0.169 0.711
H 1.733 -1.502 -0.202
H 1.195 1.034 -1.826
H 0.734 -0.700 -2.256
H -0.999 2.338 0.621
H -0.907 0.421 2.302
H -2.306 -2.507 0.305

Bond lengths, start to saddle to product (Å; atoms in order): C2-C6 1.55, 1.91, 3.57; C3-N4 1.51, 2.16, 3.29